Computed reactions and their energies (gas phase, electronic energies; reactants and products apart; closed-shell steps only; machine-learned potential)

{"reactant": "BOC(F)(OC)C(=S)CC", "reactions_kcal_mol": [{"product": "BF.CCC(=S)C(=O)OC", "reaction_energy": -5.8, "error": 0.7}, {"product": "B=O.CC/C(S)=C(\\F)OC", "reaction_energy": 2.5, "error": 0.7}, {"product": "CCBOC(F)(C=S)OC", "reaction_energy": -4.8, "error": 0.7}, {"product": "BOC(F)(OC)/C(S)=C\\C", "reaction_energy": 1.3, "error": 0.7, "type": "[1,3] hydrogen shift"}, {"product": "BOC(F)(OC)/C(S)=C/C", "reaction_energy": -2.7, "error": 0.7, "type": "[1,3] hydrogen shift"}, {"product": "BOC(=O)C(=S)CC.CF", "reaction_energy": 6.3, "error": 0.7, "type": "loss of fluoromethane"}]}


{"reactant": "C=C(CC)C1(C)CN1", "reactions_kcal_mol": [{"product": "C=C(CC)C1(C)[CH-][NH2+]1", "reaction_energy": 51.0, "error": 0.6, "type": "[1,2] hydrogen shift"}, {"product": "C=N/C(C)=C(\\C)CC", "reaction_energy": -9.1, "error": 0.6}, {"product": "C=C(CC)/C(C)=N/C", "reaction_energy": -12.5, "error": 0.6}, {"product": "C=C(CC)/C(C)=N\\C", "reaction_energy": -10.4, "error": 0.6}, {"product": "CC1(C2(C)CN2)CC1", "reaction_energy": 4.5, "error": 0.6}, {"product": "C=CCC.CC1=NC1", "reaction_energy": 29.7, "error": 0.6}]}


{"reactant": "CC1(Cl)CSC1.CN1CC1=N", "reactions_kcal_mol": [{"product": "CN1CC(=N)SCC(C)(Cl)C1", "reaction_energy": -52.8, "error": 0.8}]}


{"reactant": "NOC1(Cl)CS1", "reactions_kcal_mol": [{"product": "NOC(=S)CCl", "reaction_energy": -12.5, "error": 0.4}, {"product": "NO[C-]1C[S+]1Cl", "reaction_energy": 40.4, "error": 0.4, "type": "[1,2] shift of a group"}, {"product": "NO/C(Cl)=C\\S", "reaction_energy": 1.6, "error": 0.4}, {"product": "[CH2-]/[S+]=C(/Cl)ON", "reaction_energy": 41.9, "error": 0.4, "type": "ring opening"}]}


{"reactant": "C=C(N)C(C)(O)ONC", "reactions_kcal_mol": [{"product": "CNO[C@@]1(C)O[C@@]1(C)N", "reaction_energy": 10.6, "error": 0.6}, {"product": "CNOC(C)([O-])C(C)=[NH2+]", "reaction_energy": 33.3, "error": 0.6, "type": "[1,4] hydrogen shift"}, {"product": "C=C(N)C(C)=O.CNO", "reaction_energy": 10.3, "error": 0.6}, {"product": "CNOC(C)(O)C(C)=N", "reaction_energy": -4.0, "error": 0.6}, {"product": "C=CN.CNOC(C)=O", "reaction_energy": 4.3, "error": 0.6}]}


{"reactant": "C[Si@@]1(S)CC[C@H]1O", "reactions_kcal_mol": [{"product": "CCC(O)[Si](C)=S", "reaction_energy": -1.7, "error": 0.5}, {"product": "C[Si](=S)CCCO", "reaction_energy": -4.0, "error": 0.5}, {"product": "C[Si@]1(O)CC[C@@H]1S", "reaction_energy": -21.0, "error": 0.5}, {"product": "C.OC1CC[Si]1=S", "reaction_energy": 23.0, "error": 0.5, "type": "loss of methane"}, {"product": "CC[C@H]1O[Si@@]1(C)S", "reaction_energy": -11.0, "error": 0.5}, {"product": "CC[Si](C)(S)C=O", "reaction_energy": -6.1, "error": 0.5}]}


{"reactant": "C=NC(O)(C(=C)C)C(=C)C", "reactions_kcal_mol": [{"product": "C#N.C=C(C)C(O)=C(C)C", "reaction_energy": 1.2, "error": 0.7, "type": "loss of hydrogen cyanide"}, {"product": "C=C(C)C(=O)C(=C)C.C=N", "reaction_energy": 10.4, "error": 0.7}, {"product": "C=C(C)C1(O)NCCC1=C", "reaction_energy": -13.6, "error": 0.7}, {"product": "C#CC.C=NC(O)=C(C)C", "reaction_energy": 30.7, "error": 0.7}, {"product": "C=CC.C=NC(=O)C(=C)C", "reaction_energy": 6.2, "error": 0.7, "type": "loss of propene"}]}


{"reactant": "COC(=S)[S-]", "reactions_kcal_mol": [{"product": "CSC([O-])=S", "reaction_energy": -16.8, "error": 0.3, "type": "[1,3] shift of a group"}, {"product": "[CH2-]OC(=S)S", "reaction_energy": 54.9, "error": 0.4, "type": "[1,4] hydrogen shift"}, {"product": "[S-]C1(S)CO1", "reaction_energy": 30.9, "error": 0.3}, {"product": "[CH2-][OH+]C(=S)[S-]", "reaction_energy": 73.4, "error": 0.4, "type": "[1,2] hydrogen shift"}]}